C#CBr with 15 partners: lowest computed barriers found (gas phase, no zero-point energy; reactants and products apart)

| partner | products | barrier (eV) | reaction energy (eV) |
|---|---|---|---|
| methylborane | C=C(Br)BC | -0.02 ± 0.02 | -2.64 ± 0.02 |
| dimethylborane | C=C(Br)B(C)C | 0.24 ± 0.02 | -2.55 ± 0.02 |
| ozone | BrC1=COOO1 | 0.42 ± 0.02 | -2.75 ± 0.02 |
| nitrone | CN1CC(Br)=CO1 | 0.54 ± 0.02 | -2.21 ± 0.02 |
| cyclopentadiene | BrC1=C[C@H]2C=C[C@@H]1C2 | 0.85 ± 0.02 | -1.76 ± 0.02 |
| dimethylamine | Br.C#CN(C)C | 0.86 ± 0.02 | -0.40 ± 0.02 |
| trimethylamine | C[N+](C)(C)/C=[C-]/Br | 0.97 ± 0.02 | 0.41 ± 0.02 |
| 1-methoxybutadiene | COC1C=CCC=C1Br | 0.99 ± 0.03 | -2.69 ± 0.03 |
| phosphaethene | C=PC(=C)Br | 1.01 ± 0.02 | -2.24 ± 0.02 |
| hydroxylamine | Br.C#CNO | 1.11 ± 0.02 | -0.15 ± 0.02 |
| formic acid | C=C(Br)OC=O | 1.35 ± 0.02 | -1.34 ± 0.02 |
| phosphine | [CH-]=C([PH3+])Br | 1.36 ± 0.01 | 0.81 ± 0.02 |
| boron trifluoride | FB(F)/C=C(\F)Br | 1.49 ± 0.02 | -0.18 ± 0.02 |
| methanol | C=C(Br)OC | 1.77 ± 0.02 | -1.75 ± 0.02 |
| water | O/C=C/Br | 2.00 ± 0.01 | -1.46 ± 0.01 |